Calculated reactions, lowest barriers found (gas phase, no zero-point energy; products apart; closed-shell steps only; machine-learned potential)

**CCCCP(F)SN1CC1**

| product | reaction energy (kJ/mol) | barrier (kJ/mol) | kind |
|---|---|---|---|
| C/C=N/SP(F)CCCC | -96 ± 3 | 224 ± 9 |  |
| C=CNSP(F)CCCC | -67 ± 3 | 248 ± 3 |  |

**COC[C@H]1[C@H](C)N1C**

| product | reaction energy (kJ/mol) | barrier (kJ/mol) | kind |
|---|---|---|---|
| C=CC(COC)NC | -40 ± 2 | 284 ± 2 |  |
| C=O.C[C@H]1[C@H](C)N1C | 34 ± 2 | 357 ± 9 | loss of formaldehyde |
| C[C@@H]([C@@H]1CO1)N(C)C | -15 ± 2 | 437 ± 2 |  |